Calculated reactions (gas phase, no zero-point energy; closed-shell steps only; ±3 kJ/mol)

C/C([OH:1])=[N:2]\C#CS → CC(=[O:1])[NH:2]C#CS ([1,3] hydrogen shift): broken O1-H3; formed N2-H3; barrier 143 kJ/mol   reaction energy -33 kJ/mol

C/C(O)=N\C#[C:1][SH:2] → CC(O)=[N+]=C=[CH:1][S-:2] ([1,2] hydrogen shift): broken S2-H3; formed C1-H3; barrier 179 kJ/mol   reaction energy 80 kJ/mol

O/C(=N/C#[C:2]S)[CH3:1] → OC(N=C=[CH:2]S)=[CH2:1] ([1,5] hydrogen shift): broken C1-H3; formed C2-H3; barrier 215 kJ/mol   reaction energy 29 kJ/mol


CC(C)CC(C)/[CH:1]=C/[NH2:2] → CC(C)CC(C)[CH2:1]C=[NH:2] ([1,3] hydrogen shift): broken N2-H3; formed C1-H3; barrier 288 kJ/mol   reaction energy -4 kJ/mol

CC(C)CC(C)/[CH:1]=[CH:2]/[NH2:3] → CC(C)C[C@H](C)[C@H:1]1[CH2:2][NH:3]1 (rearrangement): broken N3-H4; formed C1-N3, C2-H4; barrier 338 kJ/mol   reaction energy 67 kJ/mol


CN1[C@@](C)(Br)C(=O)[C@H:2]([SH:3])[O:1]1 → CN(C(C)(Br)C(=O)[CH:2]=[S:3])[OH:1] (rearrangement): broken O1-C2, S3-H4; formed O1-H4; barrier 181 kJ/mol   reaction energy 71 kJ/mol

CN1O[C@@H:1]([SH:2])[C:3](=[O:4])[C@]1(C)Br → CN1O[C:1](=[S:2])[C@@H:3]([OH:4])[C@]1(C)Br (rearrangement): broken C1-H5, S2-H6; formed C3-H5, O4-H6; barrier 243 kJ/mol   reaction energy -5 kJ/mol


N[C@H]1C[O:1][C@:2]1(/C=C\F)[OH:3] → NC(C[OH:1])[C:2](/C=C\F)=[O:3] (rearrangement): broken O1-C2, O3-H4; formed O1-H4; barrier 164 kJ/mol   reaction energy -70 kJ/mol

O[C@@:3]1(/C=C\F)OC[C@@H:2]1[NH2:1] → O[CH:3](/C=C\F)OC[CH:2]=[NH:1] (rearrangement): broken N1-H4, C2-C3; formed C3-H4; barrier 368 kJ/mol   reaction energy 0 kJ/mol

O[C@@]1(/C=C\F)O[CH2:3][C@@H:2]1[NH2:1] → OC(/C=C\F)(O[CH3:3])[CH:2]=[NH:1] (rearrangement): broken N1-H4, C2-C3; formed C3-H4; barrier 392 kJ/mol   reaction energy -11 kJ/mol